Lowest calculated barriers found (gas phase, no zero-point energy; relative to the pair in contact; products in contact; from a machine-learned potential, ±0.8 kcal/mol)

Reactant: C=[N+]([O-])[O-].COC(=O)OCCl
Product: C=[N+]([O-])OC.O=C([O-])OCCl
Barrier: 17.3 kcal/mol
Reaction energy: -9.9 kcal/mol


Reactant: C=[N+]([O-])[O-].CO/C=C\C(=O)OC
Product: C=[N+]([O-])OC.COC(=O)/C=C\[O-]
Barrier: 26.6 kcal/mol
Reaction energy: 5.0 kcal/mol